Loss of ethanol, calculated (gas phase, electronic energies; products apart; closed-shell steps only; ±0.5 kcal/mol)

barrier, reaction energy in kcal/mol
C=C1C=CC1(O)OCC | C=C1C=CC1=O.CCO | 42.3 | 5.9
CCOC(O)=C=C=O | CCO.O=C=C=C=O | 43.2 | 0.7
C=C(N)CCNOCC | C=C(N)CC=N.CCO | 60.9 | -21.0
CCO/C(C)=N\CPF | C=C=NCPF.CCO | 72.6 | 33.2